Computed reactant, transition state and product (gas phase, electronic energies; from a machine-learned potential, ±0.6 kcal/mol)

C#C[C@@](C)(Cl)[C@H](O)C=O → C=C=C(C)Cl.O=CC=O

Reactant (Å):
C -1.832 1.893 -1.026
C -1.105 0.954 -0.821
C -0.203 -0.146 -0.493
C -0.973 -1.414 -0.153
Cl 0.836 -0.471 -1.937
C 0.707 0.310 0.670
O 1.309 1.554 0.441
C 1.847 -0.668 0.898
O 1.703 -1.725 1.456
H -2.488 2.702 -1.232
H -0.284 -2.217 0.090
H -1.615 -1.223 0.705
H -1.590 -1.702 -1.000
H 0.080 0.317 1.568
H 0.627 2.179 0.172
H 2.821 -0.321 0.520

Transition state (Å), 43.1 kcal/mol above it:
C -1.026 2.102 -0.752
C -0.997 0.853 -0.931
C -0.411 -0.364 -0.725
C -1.102 -1.528 -0.074
Cl 0.674 -0.868 -2.028
C 0.692 0.413 0.884
O 0.876 1.678 0.836
C 1.897 -0.442 0.627
O 2.025 -1.532 1.128
H -1.563 2.970 -1.079
H -0.364 -2.168 0.408
H -1.814 -1.171 0.667
H -1.630 -2.110 -0.826
H -0.021 0.002 1.604
H -0.062 2.156 0.121
H 2.667 0.029 -0.003

Product (Å), at +11.8 kcal/mol:
C -1.050 2.035 -0.761
C -0.807 0.761 -0.925
C -0.568 -0.514 -1.084
C -1.207 -1.638 -0.336
Cl 0.604 -1.009 -2.283
C 1.088 0.679 1.501
O 1.313 1.861 1.425
C 1.988 -0.343 0.840
O 1.864 -1.519 1.077
H -1.822 2.530 -1.334
H -0.448 -2.206 0.202
H -1.935 -1.246 0.371
H -1.707 -2.312 -1.029
H 0.249 0.257 2.077
H -0.480 2.619 -0.050
H 2.756 0.063 0.165

Bond lengths, start to saddle to product (Å; atoms in order): C3-C6 1.55, 2.10, 3.29; O7-H15 0.96, 1.27, 2.44; C1-H15 2.75, 1.30, 1.08